Computed activation energies (gas phase, no zero-point energy; closed-shell steps only; from a machine-learned potential)

C=C(C)C(O)(F)C1=NC1
* C=C(C)C(=O)C1=NC1.F, barrier 44 ± 1 kcal/mol  (loss of hydrogen fluoride)
* C=CC.O=C(F)C1=NC1, barrier 85 ± 1 kcal/mol  (loss of propene)

NC=C=C1CC1CCBr
* NCC#CC/C=C/CBr, barrier 42 ± 1 kcal/mol
* NCC#CC/C=C\CBr, barrier 43 ± 1 kcal/mol
* N/C=C1\C\C1=C\CCBr, barrier 45 ± 2 kcal/mol  ([1,3] shift of a group)
* N=C/C=C1/CC1CCBr, barrier 52 ± 1 kcal/mol  ([1,3] hydrogen shift)
* CC(C#CC=N)CCBr, barrier 52 ± 1 kcal/mol
* N=CC#CCCCCBr, barrier 53 ± 1 kcal/mol
* NC=C=CC/C=C/CBr, barrier 58 ± 1 kcal/mol

F/C(=N/Cl)[C@@H]1C[C@@H]1Cl
* FC(/C=C\CCl)=N/Cl, barrier 58 ± 1 kcal/mol
* FC1=N[C@@H]1[C@@H](Cl)CCl, barrier 78 ± 2 kcal/mol
* FC1=NC1CC(Cl)Cl, barrier 81 ± 2 kcal/mol
* Cl.F/C(=N/Cl)C1C=C1, barrier 84 ± 1 kcal/mol  (loss of hydrogen chloride)

C/C=C1/OCC(C)N=C1O
* C/C=C1/OCC(C)NC1=O, barrier 33 ± 1 kcal/mol  ([1,3] hydrogen shift)
* CCC1=C(O)N=C(C)CO1, barrier 63 ± 1 kcal/mol  ([1,5] hydrogen shift)
* C=C(C)/N=C(O)\C(O)=C/C, barrier 77 ± 1 kcal/mol